[R]CC(O)[Si](C)(C)C (loss of hydrogen): calculated barriers for 11 substituents R (gas phase, no zero-point energy; products apart; closed-shell steps only; lowest routes found; ±0.6 kcal/mol)

R = dihydroxyboryl: C[Si](C)(C)C(O)CB(O)O → C[Si](C)(C)C(=O)CB(O)O.[H][H]

barrier, reaction energy (kcal/mol)
R = amino, 88.8, +25.8
R = mercapto, 89.1, +25.0
R = H, 88.9, +23.2
R = methyl, 87.7, +22.8
R = bromo, 93.6, +27.2
R = fluoro, 92.5, +27.0
R = fluoromethyl, 94.5, +24.7
R = dihydroxyboryl, 87.0, +27.1
R = chloro, 93.7, +27.6
R = trifluoromethyl, 93.2, +26.8
R = silyl, 88.9, +20.4